Loss of acetylene, calculated reaction energy and barrier (gas phase, electronic energies; products apart; closed-shell steps only; machine-learned potential, ±0.6 kcal/mol)

(reaction energy, barrier; kcal/mol)
- C=CCCC(C)OC=C → C#C.C=CCCC(C)O: 32.4, 82.0
- C=COC1=C(N)CC1=S → C#C.NC1CC(=S)C1=O: 37.2, 70.9
- C=CC(C)(C=C)SC → C#C.C/C=C(/C)SC: 35.4, 70.3
- C=CC1(C#CF)CO1 → C#C.FC=C=C1CO1: 34.3, 64.8
- C=COC#C/N=C(\C)CC → C#C.CC/C(C)=N/C=C=O: 1.6, 45.1